Loss of ethylene: 12 computed examples (gas phase, no zero-point energy; closed-shell steps only; ±0.03 eV)

barrier in eV
C=CN(CC)C(C)SC>>C/C=N/C(C)SC.C=C  2.53
CCSC=C=C=C(C)F>>C=C.CC(F)=C=CC=S  2.27
CCC(C)C(=S)S/C(C)=N/C>>C/C=C(/S)S/C(C)=N/C.C=C  2.39
CCC(C)([SiH3])/C(N)=C(/C)Br>>C/C([SiH3])=C(\N)C(C)Br.C=C  2.36
CCO/C(O)=C/NC>>C=C.CNCC(=O)O  1.73
CCS/C(C)=C/SCC[SiH3]>>C=C.CC(=S)CSCC[SiH3]  2.12
CCSC(Br)C#N>>C=C.N#CC(S)Br  3.15
C=C(CCC)C1CN1>>C=C.C=C(C)C1CN1  2.55
C=C[C@](CC)(N=O)[C@H](C)N>>C/C=C(\N=O)C(C)N.C=C  2.54
C=C=C(Cl)CCN(C)CC>>C=C.C=C=C(Cl)CCNC  3.05
CCC(N)(Cl)/C=C(/C)CBr>>C=C.CC(/C=C(/N)Cl)CBr  3.05
C#CN(CC)CF>>C=C.C=C=NCF  2.19